Loss of acetaldehyde, calculated barrier and reaction energy (gas phase, electronic energies; products apart; closed-shell steps only)

(barrier, reaction energy; kcal/mol)
- C=C(COC(C)F)N(N)O → C=C(CF)N(N)O.CC=O: 62.5 ± 0.7, +16.5 ± 0.7
- CN[Si@@H](C1=CC1)[C@@H](C)O → CC=O.CN[SiH]=C1CC1: 40.7 ± 0.6, +21.0 ± 0.6
- CCC(CC)[C@@H](N)[C@H](C)O → CC=O.CCC(CC)CN: 90.3 ± 0.7, +13.1 ± 0.7
- CC(O)OC(=O)C=S → CC=O.O=C(O)C=S: 21.2 ± 0.6, +13.2 ± 0.6
- CCOC(C)(Cl)/N=N/C=N → C/C(Cl)=N\NC=N.CC=O: 50.2 ± 2.1, +1.1 ± 0.7
- CCC(P)SC(C)=O → CC=O.CCC1PS1: 65.4 ± 0.6, +14.7 ± 0.6
- C=C(OC(C)O)C(C)C → C=C(O)C(C)C.CC=O: 48.2 ± 0.4, +12.6 ± 0.4
- CC(=O)C(C)(C)CP → CC(C)=CP.CC=O: 81.9 ± 0.6, +27.0 ± 0.6
- C=C(OC(C)O)C(C)C → CC(=O)C(C)C.CC=O: 31.8 ± 0.4, +1.4 ± 0.4
- CC(O)OC1COC1 → CC=O.OC1COC1: 49.1 ± 0.3, +14.4 ± 0.3